Calculated relative energies of isomers, kcal/mol (gas phase, no zero-point energy; best shapes found; ±0.5 kcal/mol)

| isomer | energy |
|---|---|
| C=CC1=CN=NC1 | 0.0 |
| C=C=C1C=NNC1 | 15.2 |
| C=C=C1C=[NH+][N-]C1 | 35.8 |
| C=C=C1[C]NNC1 | 53.0 |
| C=C=C=C[N-][NH+]=C | 56.8 |

| isomer | energy |
|---|---|
| C=COS(=O)CC | 0.0 |
| C=COCS(C)=O | 11.8 |
| [CH2-][S+]1COC(C)O1 | 20.8 |
| [CH2-][S+]1COCCO1 | 31.1 |
| C=CO[CH-][S+](C)O | 39.5 |
| C=COC[S+]([CH2-])O | 41.3 |